Lowest calculated barriers found (electronic energies, gas phase; products apart, ions in contact; closed-shell steps only; machine-learned potential)

reaction, barrier, reaction energy (kcal/mol)
C=C(CCO)C(C)C>>C=C(C)C(C)C.C=O,44.0 ± 0.3,19.1 ± 0.3
C=C(CCO)C(C)C>>C=CC(=C)C(C)C.O,70.1 ± 0.3,9.9 ± 0.3
C=C(CCO)C(C)C>>CC(C)C1CCOC1,79.2 ± 0.3,-7.0 ± 0.3
C=C(CCO)C(C)C>>C[C@@H]1C[C@@]1(C)CCO,84.4 ± 2.0,7.7 ± 0.3
[N-]=[N+]=NC1C(=O)NC(=O)C1=[N+]([O-])[O-]>>O=C1NC(=O)[C@@]2(N([O-])[O-])N=[N+]=N[C@@H]12,14.5 ± 0.9,2.1 ± 0.9
[N-]=[N+]=NC1C(=O)NC(=O)C1=[N+]([O-])[O-]>>N#N.N=c1c(=O)[nH]c(=O)c1=[N+]([O-])[O-],42.2 ± 2.2,-63.1 ± 0.9
C=C(CC#C[SiH3])C(=N)CCC>>CCCC(=N)C1=CC=C([SiH3])C1,69.8 ± 0.8,-30.7 ± 0.8
C=C(CC#C[SiH3])C(=N)CCC>>C#CC(=N)CCC.C=C=C[SiH3],73.5 ± 0.8,43.8 ± 0.8